Easiest computed reactions found for O=C=CB(O)O, by partner (gas phase, no zero-point energy; reactants and products apart; closed-shell steps only; ±3 kJ/mol)

- dimethylborane → CB(C)C(C=O)B(O)O (barrier 33 kJ/mol, reaction energy -132 kJ/mol)
- dimethylamine → CN(C)/C(O)=C/B(O)O (barrier 88 kJ/mol, reaction energy -89 kJ/mol)
- hydrogen fluoride → C=C=O.OB(O)F (barrier 110 kJ/mol, reaction energy -85 kJ/mol)
- methyl vinyl ether → CO[C@H]1CC(=O)[C@H]1B(O)O (barrier 114 kJ/mol, reaction energy -67 kJ/mol)
- water → C=C=O.OB(O)O (barrier 120 kJ/mol, reaction energy -21 kJ/mol)
- silane → O=CC([SiH3])B(O)O (barrier 145 kJ/mol, reaction energy -98 kJ/mol)
- imidazole → O=C(CB(O)O)n1[c-][nH+]cc1 (barrier 149 kJ/mol, reaction energy -24 kJ/mol)
- hydroxylamine → NO/C(O)=C/B(O)O (barrier 158 kJ/mol, reaction energy -58 kJ/mol)
- pyridine → O=C1[C@H]2C=C[C@H](N=C2)[C@@H]1B(O)O (barrier 182 kJ/mol, reaction energy -9 kJ/mol)
- trimethylphosphine → CP(C)CB(O)C=C=O.O (barrier 289 kJ/mol, reaction energy 106 kJ/mol)